Easiest reactions found, calculated (electronic energies, gas phase; products apart; closed-shell steps only; from a machine-learned potential)

C#CC[C@H](CN)[C@@H](C)Cl

| product | reaction energy (eV) | barrier (eV) | kind |
|---|---|---|---|
| C#CC/C(=C/C)CN.Cl | 0.86 ± 0.03 | 2.41 ± 0.03 | loss of hydrogen chloride |
| C=C=C.CC(Cl)/C=C\N | 0.78 ± 0.03 | 2.50 ± 0.03 |  |
| C#CCC(C=C)CN.Cl | 0.92 ± 0.03 | 2.55 ± 0.03 | loss of hydrogen chloride |
| C#CCC(=C)C(C)Cl.N | 0.63 ± 0.03 | 2.92 ± 0.03 | loss of ammonia |
| C[C@@H](Cl)[C@@H]1CC=CNC1 | -1.39 ± 0.03 | 3.52 ± 0.09 |  |
| C=C1C[C@H](CN)[C@H](Cl)C1 | -1.22 ± 0.03 | 3.61 ± 0.09 |  |
| C#CCCC(C)Cl.C=N | 0.96 ± 0.03 | 4.53 ± 0.03 |  |


CS[C@H]1[C@H](C)N1C

| product | reaction energy (eV) | barrier (eV) | kind |
|---|---|---|---|
| C=NC(C)CSC | -0.60 ± 0.02 | 2.56 ± 0.02 |  |
| C=NC(CC)SC | -0.56 ± 0.02 | 2.86 ± 0.09 |  |
| C=CC(NC)SC | -0.28 ± 0.02 | 3.04 ± 0.02 |  |